Lowest calculated barriers found (gas phase, electronic energies; products apart; closed-shell steps only; machine-learned potential, ±0.6 kcal/mol)

O=C(Cl)/C=C\C(O)Cc1ccccc1

| product | barrier (kcal/mol) | reaction energy (kcal/mol) |
|---|---|---|
| O=C(Cl)/C=C\[C@@H]1C[C@H]2C=CC=C[C@@H]2O1 | 89.3 | 32.1 |

* * *

O=C/C=C/C(O)C(F)(F)F

| product | barrier (kcal/mol) | reaction energy (kcal/mol) |
|---|---|---|
| O/C=C\[C@@H]1O[C@H]1C(F)(F)F | 53.0 | 17.6 |
| O[C@@H]([C@@H]1C=CO1)C(F)(F)F | 54.0 | 25.9 |
| O=CC[C@@H]1O[C@H]1C(F)(F)F | 71.0 | 14.2 |
| O/C=C\C=C(\O)C(F)(F)F | 73.2 | 7.1 |
| F.O=C/C=C/C(O)=C(F)F | 77.6 | 25.9 |
| O.O=CC=C=CC(F)(F)F | 85.7 | 26.8 |

* * *

C=C(C)C(CO)[SiH2]O

| product | barrier (kcal/mol) | reaction energy (kcal/mol) |
|---|---|---|
| C=CC(=C)C.O[SiH2]O | 38.9 | -17.5 |
| CC(C)=CCO.O=[SiH2] | 39.2 | 45.4 |
| CC1(C)OCC1[SiH2]O | 68.4 | 6.6 |
| C[C@@H]1COC[C@@H]1[SiH2]O | 79.8 | -4.3 |
| C[C@@H]1CO[SiH2][C@@H]1CO | 80.3 | -0.1 |
| C[C@@H]1COC[C@H]1[SiH2]O | 81.0 | -5.2 |
| C=C(C)C[SiH2]O.C=O | 88.0 | 19.1 |

* * *

CC(=O)CC(=O)/C=C\C(O)CCO

| product | barrier (kcal/mol) | reaction energy (kcal/mol) |
|---|---|---|
| CC(C)=O.O=C1C=CC(CCO)O1 | 65.2 | -6.6 |
| C=CC(O)/C=C\C(=O)CC(C)=O.O | 78.0 | 15.8 |
| C=O.CC(=O)CC(=O)/C=C\C(C)O | 94.4 | 20.2 |